S=C=S with 6 partners: lowest computed barriers found (electronic energies, gas phase; relative to separate molecules; closed-shell steps only; ±0.5 kcal/mol)

| partner | products | barrier (kcal/mol) | reaction energy (kcal/mol) |
|---|---|---|---|
| methylborane | CBSC=S | 14 | -23 |
| hydrazoic acid | S=c1[nH]nns1 | 28 | -10 |
| furan | S=C1S[C@@H]2C=C[C@H]1O2 | 29 | 14 |
| silane | [SiH3]SC=S | 47 | -11 |
| boron trifluoride | FB(F)SC(F)=S | 50 | 41 |
| phosphine | PSC=S | 61 | -4 |